Calculated reactions and barriers (gas phase, electronic energies; products apart)

C[C@@](O)(/C=N/S)[C@:1](C=S)([OH:2])[Cl:3] → CC(O)(/C=N/S)[C:1](C=S)=[O:2].[ClH:3] (loss of hydrogen chloride): broken C1–Cl3, O2–H4; formed Cl3–H4; energy change 66 ± 3 kJ/mol, barrier 148 ± 3 kJ/mol

C[C@:1](/C=N/S)([OH:2])[C@:3](Cl)(C=[S:5])[OH:4] → C[C:1](/C=N/S)=[O:2].Cl/[C:3](=C/[SH:5])[OH:4] (fragmentation): broken C1–C3, O2–H6, O4–H7; formed O4–H6, S5–H7; energy change 63 ± 3 kJ/mol, barrier 200 ± 3 kJ/mol

C[C@@](O)(/C=N/S)[C@:1](O)([Cl:2])[CH:3]=S → CC(O)(/C=N/S)[C:1](O)=[C:3]=S.[ClH:2] (loss of hydrogen chloride): broken C1–Cl2, C3–H4; formed Cl2–H4; energy change 115 ± 3 kJ/mol, barrier 232 ± 3 kJ/mol

O[C@@](Cl)(C=S)[C@:2](/C=N/S)([CH3:1])[OH:3] → OC(Cl)(C=S)[C:2](/C=N/S)=[CH2:1].[OH2:3] (loss of water): broken C1–H4, C2–O3; formed O3–H4; energy change 73 ± 3 kJ/mol, barrier 316 ± 3 kJ/mol

C[C@@:1]([C@](O)(Cl)C=S)([OH:2])/[CH:3]=N/S → C[C:1](C(O)(Cl)C=S)=[O:2].SN=[CH2:3] (fragmentation): broken C1–C3, O2–H4; formed C3–H4; energy change 84 ± 3 kJ/mol, barrier 411 ± 3 kJ/mol


CC[CH:3]([O:2]C=[CH2:1])[SH:4] → C([CH3:1])=[O:2].CC[CH:3]=[S:4] (loss of acetaldehyde): broken O2–C3, S4–H5; formed C1–H5; energy change 24 ± 2 kJ/mol, barrier 150 ± 2 kJ/mol

C=C[O:1][CH:2](CC)[SH:3] → C=C[OH:1].CC[CH:2]=[S:3] (fragmentation): broken O1–C2, S3–H4; formed O1–H4; energy change 63 ± 2 kJ/mol, barrier 183 ± 2 kJ/mol

C[CH2:4][CH:3](S)[O:2]C=[CH2:1] → C([CH3:1])=[O:2].C/[CH:4]=[CH:3]/S (loss of acetaldehyde): broken O2–C3, C4–H5; formed C1–H5; energy change 28 ± 2 kJ/mol, barrier 195 ± 2 kJ/mol

C=CO[CH:1]([SH:2])[CH2:3]C → C=CO/[CH:1]=[CH:3]/C.[SH2:2] (loss of hydrogen sulfide): broken C1–S2, C3–H4; formed S2–H4; energy change 89 ± 2 kJ/mol, barrier 257 ± 2 kJ/mol

CCC(O[CH:2]=[CH2:1])[SH:3] → CCC1O[CH2:2][CH2:1][S:3]1 (rearrangement): broken S3–H4; formed C1–S3, C2–H4; energy change -69 ± 2 kJ/mol, barrier 264 ± 9 kJ/mol

C=CO[CH:1]([SH:2])[CH2:3]C → C=CO[CH:1]=[S:2].C[CH3:3] (loss of ethane): broken C1–C3, S2–H4; formed C3–H4; energy change 60 ± 2 kJ/mol, barrier 343 ± 2 kJ/mol